Calculated reaction energies (gas phase, no zero-point energy; products apart; closed-shell steps only; ±0.4 kcal/mol)

# CCC(O)C(=C=O)COC
1. C=C(C=O)C(O)CC.C=O; energy change 8.6 kcal/mol
2. C/C=C\O.COCC#CO; energy change 57.0 kcal/mol
3. COC[C@H]1C(=O)CC[C@@H]1O; energy change -21.5 kcal/mol
4. CC[C@H]1OC(=O)[C@@H]1COC; energy change -16.4 kcal/mol
5. CCC=O.COCC=C=O; energy change 16.5 kcal/mol
6. CC.COCC(=C=O)C=O; energy change 10.9 kcal/mol

# COC1(C)ONC1=O
1. COC(C)=O.N=C=O; energy change -59.5 kcal/mol
2. C=C(OC)C(=O)NO; energy change -7.0 kcal/mol
3. COC1(C)ON=C1O; energy change 8.2 kcal/mol
4. CONC(=O)C(C)=O; energy change -14.8 kcal/mol